Calculated reactions, lowest barriers found (gas phase, electronic energies; relative to separate molecules; ±0.05 eV)

C/C(Cl)=C(\N)O.NC(=O)c1nc(=S)oo1
- C=C(Cl)[C@@](N)(O)O[C@H](N)c1nc(=S)oo1: barrier 2.24 eV; ΔE = 0.42 eV  (addition)